Substituent effects on [R]COC(=O)OC with acetic acid (addition), computed (electronic energies, gas phase; relative to separate molecules; lowest routes found; from a machine-learned potential)

R = dimethylamino: CC(=O)O.COC(=O)OCN(C)C → COC(O)(OCN(C)C)OC(C)=O

barrier, reaction energy (kcal/mol)
R = H, 16.8 ± 0.4, 8.5 ± 0.4
R = methoxy, 17.2 ± 0.5, 8.8 ± 0.5
R = silyl, 17.4 ± 0.8, 8.7 ± 0.8
R = chloromethyl, 17.4 ± 0.9, 8.3 ± 0.8
R = methylsulfinyl, 18.3 ± 0.9, 6.0 ± 0.9
R = hydroxymethyl, 19.0 ± 0.5, 10.6 ± 0.5
R = dimethylamino, 20.5 ± 0.9, 11.4 ± 0.9